[4+2] cycloaddition, calculated (gas phase, no zero-point energy; relative to separate molecules; from a machine-learned potential, ±4 kJ/mol)

barrier in kJ/mol
CC1=CN=NC1.CC=C=C=CCl | C[C@H]1C(=C=CCl)[C@@]2(C)C=NN1C2 | 78
CC1=CN=NC1.CC=C=C=CCl | C[C@H]1C#C[C@H](Cl)[C@]2(C)CN=N[C@H]12 | 137
CC1=CN=NC1.CC=C=C=CCl | CC=C=C1[C@H](Cl)[C@]2(C)C=NN1C2 | 100
CC(=S)ON.Cc1cccnn1 | CC1=NN2C=C[C@H]1S[C@]2(C)ON | 143
CC1=CN=NC1.CC=C=C=CCl | CC=C=C1[C@H](Cl)[C@@]2(C)C=NN1C2 | 100
C=C(S)S.ONc1cnnnc1Cl | ONC12C=NN(CC1(S)S)N=C2Cl | 126